Computed activation energies (gas phase, no zero-point energy; ±2 kJ/mol)

product, barrier (kJ/mol)

From C=[N+]=[N][Al-]([Cl])([Cl])[Cl]
[Cl][Al-]1([Cl])[N]=NC[Cl+]1	117

* * *

From O=S(=O)(O)OCCl
O=S(=O)=O.OCCl	157
C=O.O=S(=O)(O)Cl	291
O=S1(O)(O)OC1Cl	317
O=CCl.O=S(O)O	334